Calculated reaction path (electronic energies, gas phase; ±2 kJ/mol)

CC(=O)C(=O)CO → C/C(O)=C(\O)C=O

13
reactant, positions in Å
C -0.758 -1.079 -1.176
C -0.005 0.021 -0.479
O 0.510 0.927 -1.096
C 0.087 -0.043 1.048
O -0.461 -0.958 1.619
C 0.861 1.044 1.724
O -0.763 -0.886 -2.561
H -0.295 -2.032 -0.909
H -1.776 -1.104 -0.776
H 0.470 2.017 1.430
H 1.898 1.013 1.390
H 0.805 0.913 2.799
H -0.267 -0.075 -2.728

13
transition state, 215 kJ/mol above the reactant
C -0.529 -0.970 -1.205
C -0.030 0.253 -0.654
O 0.182 1.306 -1.273
C -0.001 0.097 0.816
O -0.881 -0.706 1.237
C 0.955 0.770 1.712
O -0.842 -0.940 -2.531
H -0.110 -1.920 -0.881
H -1.274 -1.000 0.146
H 0.795 1.843 1.601
H 1.972 0.573 1.378
H 0.812 0.467 2.743
H -0.741 -0.015 -2.801

13
product, +23 kJ/mol relative to the reactant
C -0.723 -0.990 -1.493
C -0.036 -0.047 -0.644
O 0.611 0.963 -1.296
C 0.019 -0.088 0.708
O -0.585 -1.027 1.480
C 0.762 0.930 1.498
O -0.710 -0.866 -2.708
H -1.263 -1.831 -1.028
H -1.065 -1.658 0.937
H 0.294 1.908 1.391
H 1.783 1.022 1.132
H 0.769 0.647 2.547
H 0.451 0.795 -2.236

Bond lengths, start to saddle to product (Å; atoms in order): C1–H9 1.09, 1.54, 2.54; O7–H13 0.97, 0.97, 2.08; O3–H13 2.07, 2.22, 0.97; O5–H9 2.74, 1.20, 0.96


CC(C)(O)C(N)NCl → CC(C)(O)C1NN1.Cl (loss of hydrogen chloride)

19
reactant, positions in Å
C -0.170 -0.078 1.891
C -0.303 -0.351 0.405
C -1.744 -0.157 -0.040
O 0.083 -1.710 0.204
C 0.673 0.533 -0.394
N 2.010 0.254 0.036
N 0.528 0.208 -1.846
Cl -0.522 1.338 -2.669
H -0.864 -0.716 2.435
H 0.841 -0.277 2.232
H -0.413 0.962 2.105
H -1.880 -0.451 -1.079
H -2.051 0.885 0.060
H -2.387 -0.774 0.584
H -0.031 -1.885 -0.736
H 0.446 1.590 -0.231
H 2.201 -0.738 -0.005
H 2.709 0.776 -0.470
H 1.426 0.389 -2.280

19
transition state, 160 kJ/mol above the reactant
C -0.155 -0.033 1.923
C -0.322 -0.350 0.451
C -1.743 -0.128 -0.031
O 0.072 -1.711 0.285
C 0.636 0.502 -0.368
N 1.993 -0.014 -0.354
N 0.918 0.027 -1.674
Cl -0.688 1.528 -2.897
H -0.823 -0.666 2.504
H 0.867 -0.223 2.251
H -0.402 1.009 2.119
H -1.829 -0.351 -1.093
H -2.033 0.914 0.092
H -2.413 -0.761 0.548
H -0.179 -1.975 -0.607
H 0.553 1.575 -0.236
H 2.102 -0.968 -0.037
H 2.786 0.601 -0.424
H 1.215 0.822 -2.252

19
product, +37 kJ/mol relative to the reactant
C -0.277 -0.065 1.925
C -0.461 -0.501 0.485
C -1.924 -0.470 0.067
O 0.058 -1.819 0.390
C 0.332 0.403 -0.439
N 1.738 0.167 -0.628
N 0.742 -0.203 -1.681
Cl 2.541 2.756 -1.881
H -0.825 -0.736 2.582
H 0.776 -0.095 2.199
H -0.648 0.948 2.068
H -2.029 -0.804 -0.965
H -2.330 0.538 0.146
H -2.502 -1.131 0.710
H 0.037 -2.059 -0.544
H 0.053 1.451 -0.445
H 1.987 -0.714 -0.187
H 2.437 1.614 -1.212
H 0.849 0.518 -2.391

Bond lengths, start to saddle to product (Å; atoms in order): N6–H18 1.01, 1.01, 1.71; N7–Cl8 1.75, 2.51, 3.47; N6–N7 2.40, 1.70, 1.50; Cl8–H18 3.95, 4.36, 1.33


CC(Cl)=C=NN(C)C → C=NC.CC(Cl)C#N

17
reactant, positions in Å
C -2.009 -2.102 1.224
C -1.456 -1.493 -0.024
Cl -2.501 -1.561 -1.422
C -0.288 -0.917 -0.142
N 0.883 -0.526 -0.240
N 1.229 0.787 0.039
C 2.371 1.166 -0.774
C 0.125 1.726 -0.027
H -1.290 -2.006 2.034
H -2.222 -3.159 1.063
H -2.936 -1.610 1.511
H 2.763 2.111 -0.401
H 2.104 1.280 -1.830
H 3.132 0.398 -0.682
H -0.351 1.720 -1.016
H 0.506 2.721 0.187
H -0.622 1.465 0.720

17
transition state, 122 kJ/mol above the reactant
C -2.045 -1.699 0.672
C -1.069 -1.240 -0.359
Cl -1.680 -1.006 -1.960
C 0.289 -1.402 -0.222
N 1.433 -1.250 0.019
N 1.412 0.944 0.565
C 2.096 1.319 -0.656
C 0.073 1.333 0.577
H -1.565 -1.723 1.647
H -2.414 -2.697 0.433
H -2.896 -1.022 0.705
H 2.371 2.375 -0.567
H 1.475 1.209 -1.552
H 3.000 0.729 -0.765
H -0.581 0.458 0.208
H -0.178 2.142 -0.116
H -0.281 1.532 1.588

17
product, -129 kJ/mol relative to the reactant
C -1.043 -2.363 1.114
C -0.321 -1.473 0.121
Cl -1.287 -1.293 -1.381
C 0.998 -1.996 -0.230
N 2.052 -2.410 -0.469
N 0.111 1.718 0.127
C 1.190 1.776 -0.842
C -0.702 2.690 0.141
H -0.450 -2.444 2.025
H -1.200 -3.356 0.703
H -2.006 -1.919 1.355
H 2.140 1.744 -0.312
H 1.153 2.672 -1.468
H 1.142 0.892 -1.477
H -0.197 -0.458 0.501
H -0.615 3.542 -0.538
H -1.523 2.683 0.848

Changing bonds at start, saddle and product (Å; atoms numbered as listed): N5–N6 1.39, 2.26, 4.60; C8–H15 1.10, 1.15, 3.21; C2–H15 3.54, 1.86, 1.09